Isomers, calculated energies in kcal/mol (electronic energies, gas phase; best shapes found; ±0.6 kcal/mol)

isomer,energy
CC(Br)CC(=N)O,0.0
C[C@@H](Br)[C@H](N)C=O,11.7
CC(Br)C(=N)CO,14.8
CC(Br)/C(N)=C\O,19.0

isomer,energy
CC1=CC(=N)SC1,0.0
C=C(C)C(=N)C=S,27.8
C=C(C)C1SC1=N,30.5
C=C(C)C1NC1=S,46.4
C=C(C)C1N=C1S,48.4

isomer,energy
CC1BN1CF,0.0
BC(C)/N=C\F,9.4
[BH3-]CC=[N+]=CF,31.1

isomer,energy
C=C1[C@@H](Cl)[C@H](C)[C@@H](O)[C@@]1(C)F,0.0
C=C1[C@@](C)(F)CO[C@@]1(Cl)CC,4.7
C/C=C(\Cl)[C@@H]1COC[C@@]1(C)F,10.8
C=C(/C(Cl)=C/C)C(C)(F)CO,18.5
C[C@@H]1CC([C@@](C)(F)CO)=C1Cl,22.4
C/C=C(\Cl)[C@@]1(C)OC[C@@]1(C)F,23.5

isomer,energy
C=C/C([O-])=C/N[N+](=O)O,0.0
C=C/C(=C/NN=O)OO,14.1
C=Cc1c[nH]n(O)oo1,44.7

isomer,energy
CC(F)/C(N)=N\O,0.0
CC(F)/C(N)=[NH+]/[O-],9.3
C[C@@H](F)[C@@]1(N)NO1,17.3

isomer,energy
N#CC[C@@H]1SCO[C@H]1O,0.0
N#CC[C@@H]1SCO[C@@H]1O,1.5
N=C1C[C@@H](C=O)S[C@H]1O,4.8
N#CCC(C=O)SCO,8.1
N#CC/C(=C/O)SCO,11.5
N=C=CC(C=O)SCO,35.5

isomer,energy
C=C1C=NCC(Cl)(OC)N1,0.0
C=NCC(=C)/N=C(\Cl)OC,19.1
C=C=NC(Cl)(CN=C)OC,35.7

isomer,energy
C[C@]12CCN3[C@H](CO1)[C@@]32C,0.0
C=C[C@@]1(C)OC[C@@H](N)C1=C,5.9
C=C[C@@]1(C)OC[C@H]2N[C@]21C,10.4
C[C@@H]1N2[C@@H]3CO[C@@]1(C)[C@@]32C,19.1
C=CC(=C)[C@]1(C)N[C@@H]1CO,20.8

isomer,energy
N=CC(=N)O/C=C/Br,0.0
N=C=CNC(Br)C=O,7.9
N=C=C(N)O/C=C/Br,29.4